[1,2] hydrogen shift, calculated reaction energy and barrier (gas phase, no zero-point energy; closed-shell steps only)

(reaction energy, barrier; kcal/mol)
C=NSC(=C)CC(C)C>>[CH]NSC(=C)CC(C)C  39.5 ± 0.6  82.7 ± 0.6
CCCCC1=CCNC1>>CCCCC1=C[CH-][NH2+]C1  48.3 ± 0.6  74.7 ± 0.6
C[SiH2]/C=N/P>>C[SiH2]/C=[NH+]/[PH-]  9.9 ± 0.4  51.5 ± 0.4
C=C=C1NC=NOC1Cl>>C=C=C1N[C]NOC1Cl  24.6 ± 0.6  65.3 ± 0.6
OB(O)/C=C/C(O)C(F)F>>O[B-](O)=CCC(=[OH+])C(F)F  58.5 ± 2.1  63.5 ± 0.8
CC1=C(C(C)C)NBN1>>CC1=N[BH2-][NH+]=C1C(C)C  39.2 ± 0.6  56.6 ± 0.7
CC[C@](F)(Cl)[C@H]1[C@H]([SiH3])N1O>>CCC(F)(Cl)C1C([SiH3])[NH+]1[O-]  19.5 ± 0.7  55.4 ± 0.7
FC1=CN(CCl)CC1F>>FC1=C[NH+]([CH-]Cl)CC1F  63.3 ± 0.6  85.6 ± 0.6
O=N[C@H](Cl)C1=C[C@H]1F>>[O-]/[NH+]=C(/Cl)C1=CC1F  -8.4 ± 0.6  50.4 ± 0.6
C1SC2=C1[SiH2]2>>C1=[S+][C-]2[SiH2]C12  10.0 ± 0.3  52.8 ± 0.4